Hydrogen transfer between molecules, calculated barrier and reaction energy (gas phase, electronic energies; relative to separate molecules; products in contact; machine-learned potential)

barrier, reaction energy in kJ/mol
- C=c1ocn/c1=C\Cl.NCC=S → CC1=[O+]C=N/C1=C\Cl.N/C=C/[S-]: 113 ± 4, 18 ± 9
- CCN1NC1S.FC1=CCN=N1 → C/C=[N+]1\NC1S.FC1=CCN[N-]1: 189 ± 9, 175 ± 9
- CCNCSC.[C]1C=NC=C=N1 → C1=C[N-]C=CN=1.C=[S+]CNCC: 82 ± 9, -46 ± 9
- CNCC(C)=S.ONC(=S)Cl → CNCC(C)=[SH+].O/N=C(\[S-])Cl: 129 ± 4, 115 ± 3
- C=C/C=C1/CN1.O=C1C=C[C]S1 → C=C/C=C1/C[N-]1.O=C1C=CC=[S+]1: 21 ± 9, -139 ± 9
- CCNCSC.[C]1C=NC=C=N1 → C1=C[N-]C=CN=1.CC/[NH+]=C/SC: 72 ± 9, -71 ± 9